Isomers by computed energy, kcal/mol (gas phase, electronic energies; best shapes found; machine-learned potential, ±0.6 kcal/mol)

C/C=C(/CO)C(=O)F < C/C=C1/COC1(O)F < CC(F)C1=C(O)OC1 < CC[C@]12CO[C@@]1(F)O2
0, 21, 32, 46